Isomers, calculated energies in kcal/mol (electronic energies, gas phase; best shapes found)

| isomer | energy |
|---|---|
| O=C=C1C2SN12 | 0.0 |
| [O+]#CC1=NC1[S-] | 1.4 ± 2.0 |
| O=C1SN2C=C12 | 12.9 ± 0.4 |

---

| isomer | energy |
|---|---|
| CCCC(=N)C#N | 0.0 |
| N=CC1=NCCC1 | 0.2 ± 0.5 |
| CCCN=C=C=N | 49.8 ± 0.5 |
| CC/C=N\[C]C=N | 50.1 ± 0.5 |